Computed activation energies (gas phase, no zero-point energy; relative to separate molecules; from a machine-learned potential)

product, barrier (kJ/mol)

From N#CC[SiH3].Nc1ccccc1
N=C1C=CC=CC1C(=N)C[SiH3]	165 ± 3
N#CC[SiH2][C@H]1C=C[C@H](N)C=C1	196 ± 3
N#CC[SiH2]C1(N)C=CCC=C1	201 ± 3
N[C@]12C=C[C@H](C=C1)N=C2C[SiH3]	205 ± 3
NC1(N=C=C[SiH3])C=CC=CC1	223 ± 3
N=C1C=CC=CC1/N=C/C[SiH3]	257 ± 3
N#C[C@@H]([SiH3])[C@@H]1C=CCC=C1N	279 ± 3
N#C[C@@H]([SiH3])[C@H]1CC=CC=C1N	289 ± 9
N#C[C@@H]([SiH3])[C@H]1C=C[C@H](N)C=C1	319 ± 3


From C=C(C)[C@@]1(OC)NC[C@H]1C
C=CCNC(OC)=C(C)C	205 ± 3
C=C(C)C(=N)OC.C=CC	233 ± 9


From CS(=O)(=O)CC#N.F
CS(=O)(=O)CC(=N)F	192 ± 2
CS(=O)O.N#CCF	319 ± 2
CF.N#CCS(=O)O	328 ± 2


From C=NC(/C=C/C)=C(\C)CC
C=NC(=C/CC)/C(C)=C\C	171 ± 3
C/C=C1\C(=N/C)C1(C)CC	303 ± 9